Easiest reactions found, calculated (gas phase, electronic energies; products apart)

{
 "reactant": "[C-]#[N+]CCC#N",
 "reactions_kcal_mol": [
  {
   "product": "N#CCCC#N",
   "reaction_energy": -22.7,
   "barrier": 39.7,
   "error": 0.4,
   "type": "[1,2] shift of a group"
  },
  {
   "product": "N#CCC1C=N1",
   "reaction_energy": 20.1,
   "barrier": 63.5,
   "error": 0.4
  },
  {
   "product": "C=[C-][N+]#CN=C",
   "reaction_energy": 57.8,
   "barrier": 74.2,
   "error": 0.5,
   "type": "[3,3] sigmatropic shift"
  },
  {
   "product": "C#N.C=CC#N",
   "reaction_energy": 6.1,
   "barrier": 75.0,
   "error": 2.1,
   "type": "loss of hydrogen cyanide"
  },
  {
   "product": "C=CC#N.[C-]#[NH+]",
   "reaction_energy": 21.3,
   "barrier": 86.9,
   "error": 0.4
  },
  {
   "product": "N#CCC1=NC1",
   "reaction_energy": 19.5,
   "barrier": 89.3,
   "error": 0.4
  }
 ]
}